Calculated reactions (gas phase, no zero-point energy; relative to the pair in contact; products in contact; ±0.8 kcal/mol)

O=C=N[CH2:1]c1ccncc1.[OH-:2] → O=C=N[CH:1]=C1C=C[N-]C=C1.[OH2:2] (hydrogen transfer between molecules): broken C1–H3; formed H3–O2; barrier 2.3 kcal/mol, ΔE = -13.7 kcal/mol

O=C=[N:2][CH2:1]c1ccncc1.[OH-:3] → [O-]C#[N:2].c1cc([CH2:1][OH:3])ccn1 (substitution at carbon): broken C1–N2; formed C1–O3; barrier 18.6 kcal/mol, ΔE = -30.7 kcal/mol